Easiest reactions found, calculated (electronic energies, gas phase; reactants and products apart; closed-shell steps only; from a machine-learned potential)

COB/C(=C/O)CN
* C=C=CO.COBN, barrier 55.0 ± 0.6 kcal/mol, energy change +16.5 ± 0.6 kcal/mol
* COBC(C=O)CN, barrier 68.0 ± 0.6 kcal/mol, energy change +2.0 ± 0.6 kcal/mol  ([1,3] hydrogen shift)
* COBC1(CO)CN1, barrier 83.5 ± 0.6 kcal/mol, energy change +23.7 ± 0.6 kcal/mol

COC/C(NN)=C(\CO)CCl
* C=O.COC/C(=C/CCl)NN, barrier 71.3 ± 0.8 kcal/mol, energy change +20.4 ± 0.8 kcal/mol  (loss of formaldehyde)
* C=C(NN)/C(=C/O)CCl.CO, barrier 76.5 ± 2.2 kcal/mol, energy change +10.0 ± 0.8 kcal/mol  (loss of methanol)

CC(C)C1[C@@H](C)[C@@H]1C
* C/C=C(\C)CC(C)C, barrier 70.0 ± 2.0 kcal/mol, energy change -7.2 ± 0.3 kcal/mol
* C=CC(CC)C(C)C, barrier 79.8 ± 2.0 kcal/mol, energy change -3.0 ± 0.3 kcal/mol
* C=CC(C)CC(C)C, barrier 82.0 ± 2.0 kcal/mol, energy change -4.2 ± 0.3 kcal/mol
* CC(C)/C=C/C(C)C, barrier 86.4 ± 2.1 kcal/mol, energy change -6.0 ± 0.3 kcal/mol

CPOC(O)F.N#CC1CP1O
* CP(O[C@@H](O)F)C(=N)[C@H]1CP1O, barrier 49.2 ± 0.8 kcal/mol, energy change -19.8 ± 0.8 kcal/mol  (addition)
* CP(/N=C/[C@@H]1CP1O)O[C@H](O)F, barrier 51.7 ± 0.9 kcal/mol, energy change -21.9 ± 0.8 kcal/mol  (addition)
* CP(/N=C/[C@@H]1CP1O)O[C@@H](O)F, barrier 55.8 ± 0.8 kcal/mol, energy change -21.9 ± 0.8 kcal/mol  (addition)
* CP(O[C@@H](O)F)C(=N)[C@@H]1CP1O, barrier 77.3 ± 0.9 kcal/mol, energy change -18.9 ± 0.8 kcal/mol  (addition)

C=C[C@@]1(N=N)C[C@]2(Br)C=C[C@@H]21
* C/C=C1/C[C@]2(Br)C=C[C@H]12.N#N, barrier 13.3 ± 0.8 kcal/mol, energy change -53.6 ± 0.8 kcal/mol  (loss of nitrogen)
* C=CC1=NN[C@@H]2C=C[C@]2(Br)C1, barrier 16.9 ± 0.8 kcal/mol, energy change -33.9 ± 0.8 kcal/mol  ([3,3] sigmatropic shift)
* C=CC1(N=N)C=CC=C(Br)C1, barrier 39.8 ± 2.1 kcal/mol, energy change -32.7 ± 0.8 kcal/mol  (ring opening)

CN/C(N)=C/SC
* C[N-]/C([NH3+])=C/SC, barrier 51.0 ± 0.5 kcal/mol, energy change +37.9 ± 0.5 kcal/mol  ([1,3] hydrogen shift)
* C/N=C(\N)CSC, barrier 51.1 ± 0.5 kcal/mol, energy change -6.5 ± 0.5 kcal/mol  ([1,3] hydrogen shift)
* C[NH2+]/C([NH-])=C/SC, barrier 51.5 ± 0.5 kcal/mol, energy change +38.3 ± 0.5 kcal/mol  ([1,3] hydrogen shift)
* C.CNC(=N)C=S, barrier 62.8 ± 0.5 kcal/mol, energy change +11.1 ± 0.5 kcal/mol  (loss of methane)

BC(C)(C)C.SC1=CCC=N1
* CC(C)(C)BC1CCN=C1S, barrier 11.0 ± 0.8 kcal/mol, energy change -33.7 ± 0.8 kcal/mol  (addition)
* BC(C)(C)CC1CCN=C1S, barrier 57.6 ± 0.8 kcal/mol, energy change -22.5 ± 0.8 kcal/mol  (addition)

C=CCC1=NCCC=C1N
* N=C1C2=NCCC1CCC2, barrier 59.6 ± 0.7 kcal/mol, energy change -0.9 ± 0.7 kcal/mol
* C=CC[C@@]12N=CC[C@@H]1[C@H]2N, barrier 66.3 ± 0.7 kcal/mol, energy change +13.5 ± 0.7 kcal/mol
* C=CC[C@@H]1N2CC=C[C@@]12N, barrier 77.2 ± 0.7 kcal/mol, energy change +21.3 ± 0.7 kcal/mol